Isomers by computed energy, kcal/mol (electronic energies, gas phase; best shapes found; ±0.6 kcal/mol)

isomer,energy
C[C@H](O)C[C@@](C)(N)C(=S)C=O,0.0
C[C@H](O)C[C@@](C)(N)C(=O)C=S,1.0
C[C@H](O)C[C@@](C)(N)[C@]12O[C@H]1S2,48.7

---

isomer,energy
N=C(C=O)CC(N)O,0.0
N=C1CONC(O)C1,34.9
C=C(N)CONC=O,36.2
N=C(CC=O)CON,45.4
C=C(N)CC(O)N=O,46.8

---

isomer,energy
CS[C@H](C)[C@@H](C)C(C)=N,0.0
C=C(N)[C@H](C)[C@@H](C)SC,2.4
CS[C@H](C)[C@H]1C[C@]1(C)N,11.4
C[C-]1C(C)C(C)(N)[S+]1C,57.3

---

isomer,energy
CNC(=O)C(N)(F)Cl,0.0
COC(=N)C(N)(F)Cl,19.1
COC(N)(F)C(=N)Cl,22.9